Loss of acetylene: 5 computed examples (electronic energies, gas phase; products apart; closed-shell steps only; ±0.7 kcal/mol)

barrier, reaction energy in kcal/mol
- C=CSC(=C)S → C#C.CC(=S)S: 56.7, 27.8
- C=COC1=C(O)N(O)CCC1 → C#C.O=C1CCCN(O)C1O: 63.2, 20.3
- C=CO/C(F)=C\C(N)C=C → C#C.C=CC(N)/C=C(\O)F: 81.5, 23.4
- C=CC(=C)/N=C/NCC → C#C.C=C=NCNCC: 92.3, 63.7
- C=CC(C)(C(=C)F)C(=C)N[SiH3] → C#C.C=C(F)/C(C)=C(/C)N[SiH3]: 72.2, 34.5